Computed reactions and their energies (gas phase, electronic energies; relative to separate molecules; products apart, ions in contact; closed-shell steps only; ±2 kJ/mol)

{
 "reactant": "CCSC1(O)NCCO1",
 "reactions_kj_mol": [
  {
   "product": "CCS.O=C1NCCO1",
   "reaction_energy": -36
  },
  {
   "product": "CCSC(=O)NCCO",
   "reaction_energy": -68
  },
  {
   "product": "CCSC1=NCCO1.O",
   "reaction_energy": 15,
   "type": "loss of water"
  },
  {
   "product": "CCS/C(O)=N\\CCO",
   "reaction_energy": -1
  },
  {
   "product": "CCSCCNC(=O)O",
   "reaction_energy": -119
  }
 ]
}

{
 "reactant": "CO/C(N)=C(\\C)CO",
 "reactions_kj_mol": [
  {
   "product": "C=C(C)C(=N)OC.O",
   "reaction_energy": -17,
   "type": "loss of water"
  }
 ]
}

{
 "reactant": "CCC(=N)C(C)C",
 "reactions_kj_mol": [
  {
   "product": "C/C=C(/N)C(C)C",
   "reaction_energy": 18,
   "type": "[1,3] hydrogen shift"
  },
  {
   "product": "C/C=C(\\N)C(C)C",
   "reaction_energy": 11,
   "type": "[1,3] hydrogen shift"
  },
  {
   "product": "CC[C@]1(N)C[C@H]1C",
   "reaction_energy": 55
  },
  {
   "product": "CC.CC(C)C#N",
   "reaction_energy": 18,
   "type": "loss of ethane"
  },
  {
   "product": "CCC.CCC#N",
   "reaction_energy": 22
  }
 ]
}

{
 "reactant": "N#COC(F)(F)F.[CH2-][S+](C)C",
 "reactions_kj_mol": [
  {
   "product": "C[S+](C)CC#N.[O-]C(F)(F)F",
   "reaction_energy": -220,
   "type": "substitution at carbon"
  },
  {
   "product": "C[S+](C)CC(F)(F)F.N#C[O-]",
   "reaction_energy": -188,
   "type": "substitution at carbon"
  }
 ]
}

{
 "reactant": "C/C=C(\\CO)CC[SiH](C)C",
 "reactions_kj_mol": [
  {
   "product": "C=CC(=C)CC[SiH](C)C.O",
   "reaction_energy": 34,
   "type": "loss of water"
  },
  {
   "product": "C/C=C/CC[SiH](C)C.C=O",
   "reaction_energy": 79,
   "type": "loss of formaldehyde"
  }
 ]
}

{
 "reactant": "CC/C=C/CF",
 "reactions_kj_mol": [
  {
   "product": "C=CC(F)CC",
   "reaction_energy": -7,
   "type": "[1,3] shift of a group"
  },
  {
   "product": "C=C/C=C/C.F",
   "reaction_energy": 31,
   "type": "loss of hydrogen fluoride"
  },
  {
   "product": "C=C=CCC.F",
   "reaction_energy": 95,
   "type": "loss of hydrogen fluoride"
  },
  {
   "product": "CCC/C=C/F",
   "reaction_energy": 1,
   "type": "[1,3] hydrogen shift"
  },
  {
   "product": "C/C=C\\C=C\\F.[H][H]",
   "reaction_energy": 134,
   "type": "loss of hydrogen"
  }
 ]
}